Calculated reactions, lowest barriers found (electronic energies, gas phase; reactants and products apart; machine-learned potential)

reactant: CC1(C=O)NCCC1=S
product: C[C@]12NCC=C1S[C@H]2O
reaction energy: 72 ± 3 kJ/mol
barrier: 211 ± 3 kJ/mol

reactant: CC1(C=O)NCCC1=S
product: C=NC(C)(C=O)C(=C)S
reaction energy: 96 ± 3 kJ/mol
barrier: 253 ± 3 kJ/mol

reactant: CC1(C=O)NCCC1=S
product: C/C(=C/O)C(=S)CC=N
reaction energy: 24 ± 3 kJ/mol
barrier: 295 ± 3 kJ/mol

reactant: CC1(C=O)NCCC1=S
product: C=C(C=O)NCCC=S
reaction energy: 87 ± 3 kJ/mol
barrier: 310 ± 9 kJ/mol

---

reactant: C=C(F)C1=[PH]2OC12.OC(F)OCF
product: C/C(F)=C1/PO[C@H]1O[C@H](F)OCF
reaction energy: -79 ± 4 kJ/mol
barrier: 150 ± 4 kJ/mol

reactant: C=C(F)C1=[PH]2OC12.OC(F)OCF
product: C/C(F)=C1/PO[C@H]1[C@@](O)(F)OCF
reaction energy: -109 ± 4 kJ/mol
barrier: 248 ± 4 kJ/mol

reactant: C=C(F)C1=[PH]2OC12.OC(F)OCF
product: C/C(F)=C1/PO[C@H]1[C@H](F)O[C@@H](O)F
reaction energy: -98 ± 4 kJ/mol
barrier: 250 ± 4 kJ/mol

---

reactant: C=CC1=C(C)NO1.CC(=C=N)SS
product: C[C@]12NOC1=CC[C@@](C)(SS)C2=N
reaction energy: -192 ± 4 kJ/mol
barrier: 93 ± 4 kJ/mol

reactant: C=CC1=C(C)NO1.CC(=C=N)SS
product: C[C@]12NOC1=CC[C@](C)(SS)C2=N
reaction energy: -192 ± 4 kJ/mol
barrier: 107 ± 4 kJ/mol

---

reactant: CC(C)(F)C(=S)CCl
product: CC(C)(F)C1(Cl)CS1
reaction energy: -1 ± 2 kJ/mol
barrier: 211 ± 2 kJ/mol

reactant: CC(C)(F)C(=S)CCl
product: CC(C)(F)/C(S)=C\Cl
reaction energy: 17 ± 2 kJ/mol
barrier: 236 ± 2 kJ/mol

reactant: CC(C)(F)C(=S)CCl
product: C=C(C)C(=S)CCl.F
reaction energy: 55 ± 2 kJ/mol
barrier: 281 ± 2 kJ/mol

---

reactant: C=C=CC(O)=S
product: C=C=CC(=O)S
reaction energy: -8 ± 2 kJ/mol
barrier: 126 ± 2 kJ/mol

reactant: C=C=CC(O)=S
product: C#CC.O=C=S
reaction energy: -31 ± 2 kJ/mol
barrier: 168 ± 2 kJ/mol

reactant: C=C=CC(O)=S
product: C#C/C=C(/O)S
reaction energy: 62 ± 2 kJ/mol
barrier: 186 ± 2 kJ/mol

reactant: C=C=CC(O)=S
product: C=CC1SC1=O
reaction energy: -17 ± 2 kJ/mol
barrier: 225 ± 9 kJ/mol

reactant: C=C=CC(O)=S
product: C=C=C=C(O)S
reaction energy: 106 ± 2 kJ/mol
barrier: 262 ± 2 kJ/mol

---

reactant: CC12N=S1N2[SiH2]F.CCOCSC
product: CCO[SiH](F)N1S2=NC12C.CSC
reaction energy: -196 ± 4 kJ/mol
barrier: 182 ± 4 kJ/mol

reactant: CC12N=S1N2[SiH2]F.CCOCSC
product: CC.CSCO[SiH](F)N1S2=NC12C
reaction energy: -193 ± 4 kJ/mol
barrier: 238 ± 4 kJ/mol